Computed reactions, easiest found (electronic energies, gas phase; reactants and products apart; closed-shell steps only)

C1CPNN1.NC1=CSN1
* C1CPNN1.N=C1CSN1, energy change -7.6 ± 0.7 kcal/mol   Ea = 28.3 ± 0.7 kcal/mol
* N[C@H]1NS[C@@H]1N1CCPN1, energy change -20.7 ± 0.7 kcal/mol   Ea = 85.0 ± 0.7 kcal/mol  (addition)
C=C=C=NSS.CC#CC(N)Br
* C=C=C([N-]SS)[NH2+]C(Br)C#CC, energy change +14.7 ± 0.9 kcal/mol   Ea = 18.1 ± 0.8 kcal/mol  (addition)
C=C=C(O)CCl.CC(Br)C1=NC1
* C=C[C@](O)(CCl)N1C=C1[C@H](C)Br, energy change -5.8 ± 0.8 kcal/mol   Ea = 39.0 ± 0.9 kcal/mol  (addition)
N=C1CCSC1.NCSN=O
* NCSN(O)NC1=CCSC1, energy change +13.0 ± 0.8 kcal/mol   Ea = 44.3 ± 0.8 kcal/mol  (addition)
* NC1(NCSN=O)CCSC1, energy change -13.5 ± 0.8 kcal/mol   Ea = 46.0 ± 0.8 kcal/mol  (addition)
* CSCCC(=N)NCSN=O, energy change -9.2 ± 0.8 kcal/mol   Ea = 70.5 ± 0.8 kcal/mol
CC1=C(C)S1.CCB(N)O
* C[C-]1C(C)[S+]1CCB(N)O, energy change +14.2 ± 0.7 kcal/mol   Ea = 45.5 ± 2.1 kcal/mol  (addition)
CC(=O)C(O)P.N=C1CNO1
* C[C@](O)(NC1=CNO1)[C@@H](O)P, energy change +5.4 ± 0.8 kcal/mol   Ea = 44.7 ± 0.8 kcal/mol  (addition)
COC1(CCl)C=CCS1
* C=O.ClCC1=CCCS1, energy change +12.6 ± 0.6 kcal/mol   Ea = 50.0 ± 0.6 kcal/mol  (loss of formaldehyde)
* CO/C(=C/C1CS1)CCl, energy change +14.9 ± 0.6 kcal/mol   Ea = 56.6 ± 2.1 kcal/mol  ([1,3] shift of a group)
* COC(/C=C\CS)=C\Cl, energy change +21.4 ± 0.6 kcal/mol   Ea = 59.9 ± 0.6 kcal/mol
* CO.ClCc1cccs1, energy change -0.9 ± 0.6 kcal/mol   Ea = 60.8 ± 0.6 kcal/mol  (loss of methanol)
* CO.ClCC1=C=CCS1, energy change +73.2 ± 0.6 kcal/mol   Ea = 78.4 ± 0.6 kcal/mol  (loss of methanol)
CC1=CN(O)CC=NC1
* CC1=CN([O-])CC=[NH+]C1, energy change +25.8 ± 2.1 kcal/mol   Ea = 47.5 ± 0.7 kcal/mol  ([1,5] hydrogen shift)
* CC1=CN=CCN=C1.O, energy change -35.7 ± 0.6 kcal/mol   Ea = 47.9 ± 2.1 kcal/mol  (loss of water)
* C[C@H]1CN=CCN2O[C@H]12, energy change +6.2 ± 0.6 kcal/mol   Ea = 70.0 ± 0.6 kcal/mol